Substituent effects on [R]CC=N with ethanol (addition), computed (electronic energies, gas phase; relative to separate molecules; lowest routes found; machine-learned potential, ±3 kJ/mol)

R = difluoromethyl: CCO.N=CCC(F)F → CCOC(N)CC(F)F

barrier, reaction energy (kJ/mol)
trifluoromethoxy: 166, -77
H: 166, -72
bromo: 173, -76
propynyl: 173, -71
difluoromethyl: 177, -79